Lowest calculated barriers found (gas phase, no zero-point energy; relative to the pair in contact; products in contact; closed-shell steps only; from a machine-learned potential, ±0.7 kcal/mol)

product, reaction energy, barrier (kcal/mol)

C=[N+]([O-])[O-].CC(C)(C)C=N
C=[N+]([O-])/N=C/C(C)(C)C.[OH-]	20	64
CC(C)=C[NH-].CC[N+](=O)[O-]	18	83

---

C=[N+]([O-])[O-].CSC=N
C#N.C[N+](=O)[O-].C[S-]	-7	20
CC[N+](=O)[O-].N=C[S-]	-22	28
C=[N+]([O-])OC.N=C[S-]	12	31

---

C=CC(=O)CB(O)O.C=[N+]([O-])[O-]
O=[N+]([O-])CC/C=C(/[O-])CB(O)O	-8	17
C=CC(=O)CB([O-])O.C[N+](=O)[O-]	7	17
C=CC(=O)C=[B-](O)O.C[N+](=O)[O-]	11	28
C=CC(=O)C[B-](O)(O)O[N+](=C)[O-]	2	80